Easiest reactions found, calculated (gas phase, electronic energies; reactants and products apart; closed-shell steps only; from a machine-learned potential)

**C#CCc1ccc(CO)cc1**

| product | reaction energy (kcal/mol) | barrier (kcal/mol) |
|---|---|---|
| C#CCC1=CCC2(C=C1)CO2 | 41.0 ± 0.5 | 81.5 ± 0.5 |
| C#CCc1ccccc1.C=O | 19.1 ± 0.4 | 90.4 ± 0.5 |
| C=C=CC1C=C=CC=C1CO | 76.0 ± 0.4 | 104.3 ± 0.5 |

**OB(O)c1ccc([SiH3])cc1**

| product | reaction energy (kcal/mol) | barrier (kcal/mol) |
|---|---|---|
| OB1OC12C=CC([SiH3])=CC2 | 62.9 ± 0.7 | 81.5 ± 0.8 |
| OB1O[C@]12C=C[C@H]([SiH3])C=C2 | 61.5 ± 0.7 | 95.4 ± 0.8 |

**N/N=C1/COC1O**

| product | reaction energy (kcal/mol) | barrier (kcal/mol) |
|---|---|---|
| N/N=C(\C=O)CO | -17.4 ± 0.5 | 42.5 ± 0.5 |
| N=N/C(=C\O)CO | -9.2 ± 0.5 | 50.7 ± 2.1 |
| NN/C(C=O)=C\O | -19.1 ± 0.5 | 65.9 ± 0.5 |
| NNC1=COC1O | 15.7 ± 0.5 | 94.0 ± 0.5 |

**C=COC.FCc1ccccc1**

| product | reaction energy (kcal/mol) | barrier (kcal/mol) |
|---|---|---|
| CO[C@@H]1C[C@H]2C=C[C@@H]1C(CF)=C2 | 2.6 ± 0.8 | 40.1 ± 0.9 |

**C=C(F)CC(=C)CCC**

| product | reaction energy (kcal/mol) | barrier (kcal/mol) |
|---|---|---|
| C=C.C=C(C)CC(=C)F | 25.1 ± 0.6 | 59.7 ± 0.6 |
| CC/C=C1\CCC(F)C1 | -16.9 ± 0.6 | 68.0 ± 2.1 |
| C#CCCC.C=C(C)F | 34.3 ± 0.6 | 70.3 ± 0.6 |
| C=C(F)[C@@H]1C[C@@H]1CCC | 6.0 ± 0.6 | 70.4 ± 0.6 |
| C#CCC(=C)CCC.F | 27.2 ± 0.6 | 74.7 ± 0.6 |
| C#CF.C=C(C)CCC | 56.5 ± 0.6 | 85.1 ± 0.6 |

**N#Cc1ccc(N[N+](=O)[O-])cc1**

| product | reaction energy (kcal/mol) | barrier (kcal/mol) |
|---|---|---|
| N#Cc1ccc(/N=[N+](\[O-])O)cc1 | 6.2 ± 0.8 | 35.6 ± 0.8 |
| N#CC1=CC(ON=O)C(=N)C=C1 | 15.1 ± 0.8 | 49.1 ± 0.9 |
| N#Cc1ccc(O[N+](=N)[O-])cc1 | 13.6 ± 0.9 | 60.8 ± 0.8 |